Lowest calculated barriers found (electronic energies, gas phase; products apart; ±0.6 kcal/mol)

CCCSN(C)CO

| product | barrier (kcal/mol) | reaction energy (kcal/mol) |
|---|---|---|
| C=CC.C[NH+]([S-])CO | 44.6 | 30.1 |
| C=O.CCCSNC | 46.1 | 19.8 |
| CC(C)SN(C)CO | 85.1 | -2.0 |